Easiest reactions found, calculated (electronic energies, gas phase; products apart; closed-shell steps only; machine-learned potential)

Start: CC(=C=N)C(C)N
1. C/C=C(/C)C#N.N; ΔE -14.7 ± 0.5 kcal/mol, barrier 36.3 ± 0.5 kcal/mol  (loss of ammonia)
2. CC#CN.CC=N; ΔE 30.0 ± 0.5 kcal/mol, barrier 48.3 ± 0.5 kcal/mol
3. C=CN.CC#CN; ΔE 33.0 ± 0.5 kcal/mol, barrier 59.6 ± 0.5 kcal/mol
4. C[C@@H]1N[C@@]1(C)C=N; ΔE -0.4 ± 0.5 kcal/mol, barrier 64.4 ± 2.1 kcal/mol
5. C/C(N)=C(\C)C#N.[H][H]; ΔE -2.2 ± 0.5 kcal/mol, barrier 65.6 ± 0.5 kcal/mol  (loss of hydrogen)
6. C[C@@H](N)[C@@H](C)C#N; ΔE -27.4 ± 0.5 kcal/mol, barrier 65.9 ± 0.5 kcal/mol
7. C[C@H](C#N)[C@@H](C)N; ΔE -27.1 ± 0.5 kcal/mol, barrier 67.0 ± 0.5 kcal/mol
8. C.C/C(C#N)=C\N; ΔE -13.5 ± 0.5 kcal/mol, barrier 72.2 ± 0.5 kcal/mol  (loss of methane)
Start: C[C@@]1([C@@](O)(F)Cl)CO1
1. CC(Cl)(CO)C(=O)F; ΔE -26.2 ± 0.6 kcal/mol, barrier 30.8 ± 0.6 kcal/mol
2. CC1(C(=O)F)CO1.Cl; ΔE 1.9 ± 0.6 kcal/mol, barrier 36.8 ± 0.6 kcal/mol  (loss of hydrogen chloride)
3. CC1(C(=O)Cl)CO1.F; ΔE 4.4 ± 0.6 kcal/mol, barrier 45.8 ± 0.6 kcal/mol  (loss of hydrogen fluoride)
4. [CH2-]/[O+]=C(/C)C(O)(F)Cl; ΔE 47.1 ± 0.6 kcal/mol, barrier 60.5 ± 2.1 kcal/mol  (ring opening)
5. C=C(CO)C(O)(F)Cl; ΔE -6.5 ± 0.6 kcal/mol, barrier 62.1 ± 0.6 kcal/mol
6. C[C@]1(O)CO[C@]1(F)Cl; ΔE -2.4 ± 0.6 kcal/mol, barrier 64.5 ± 0.6 kcal/mol
Start: CC/C(Br)=C(/O)C(C)O
1. Br.CC=C=C(O)C(C)O; ΔE 35.1 ± 0.7 kcal/mol, barrier 58.9 ± 0.6 kcal/mol  (loss of hydrogen bromide)
2. Br.CCC(=C=O)C(C)O; ΔE 16.2 ± 0.6 kcal/mol, barrier 66.1 ± 0.6 kcal/mol  (loss of hydrogen bromide)
3. CC/C(Br)=C/O.CC=O; ΔE 15.8 ± 0.6 kcal/mol, barrier 85.9 ± 0.6 kcal/mol  (loss of acetaldehyde)
4. CCC(Br)=C=C(C)O.O; ΔE 26.6 ± 0.6 kcal/mol, barrier 90.6 ± 0.7 kcal/mol  (loss of water)
Start: C#CN(O)SC1CP1
1. ON=C=CPCC=S; ΔE -30.9 ± 0.6 kcal/mol, barrier 27.5 ± 0.6 kcal/mol
2. C=C=NO.S=C1CP1; ΔE 3.4 ± 0.6 kcal/mol, barrier 37.6 ± 0.6 kcal/mol
3. ON1[C]CP2CC2S1; ΔE -16.9 ± 0.6 kcal/mol, barrier 41.9 ± 0.6 kcal/mol
4. C#CN(O)PCC=S; ΔE -12.7 ± 0.6 kcal/mol, barrier 42.0 ± 2.1 kcal/mol
Start: C[C@@H]1SN[C@@]1(O)F
1. CC1SNC1=O.F; ΔE -1.0 ± 0.5 kcal/mol, barrier 28.7 ± 0.5 kcal/mol  (loss of hydrogen fluoride)
2. CC(SN)C(=O)F; ΔE -17.7 ± 0.5 kcal/mol, barrier 35.4 ± 0.5 kcal/mol
3. CCSNC(=O)F; ΔE -23.5 ± 0.5 kcal/mol, barrier 76.8 ± 0.5 kcal/mol
Start: CCC1=CSC(C)=NC1
1. C=C(C=S)CC.CC#N; ΔE 21.8 ± 0.6 kcal/mol, barrier 40.9 ± 0.6 kcal/mol  (retro-[4+2] cycloaddition)
2. C=C=NC/C(=C\S)CC; ΔE 36.4 ± 0.6 kcal/mol, barrier 64.1 ± 0.7 kcal/mol
3. C#CCC.C=NC(C)=S; ΔE 59.4 ± 0.6 kcal/mol, barrier 73.5 ± 0.6 kcal/mol  (retro-[4+2] cycloaddition)
4. CCC1=CSC(C)N=C1; ΔE 3.8 ± 0.6 kcal/mol, barrier 88.7 ± 0.6 kcal/mol  ([1,3] hydrogen shift)